Calculated reactions, lowest barriers found (gas phase, electronic energies; products apart; closed-shell steps only; from a machine-learned potential)

# CC(=O)CNC(=O)NN

| product | barrier (kJ/mol) | reaction energy (kJ/mol) | kind |
|---|---|---|---|
| CC(=O)CN/C(O)=N\N | 209 ± 3 | 62 ± 3 | [1,3] hydrogen shift |
| CC(=O)C/N=C(\[O-])[NH2+]N | 210 ± 3 | 134 ± 3 | [1,3] hydrogen shift |
| CC(=O)C[NH2+]/C([O-])=N/N | 215 ± 3 | 130 ± 3 | [1,3] hydrogen shift |
| C=C1CNC(O)(NN)O1 | 217 ± 3 | 121 ± 3 |  |
| CC(=O)CN.O=C1NN1 | 312 ± 3 | 231 ± 3 |  |
| C=NC(=O)NN.CC=O | 474 ± 3 | 140 ± 3 | loss of acetaldehyde |

# CCN1C=CCNC1F

| product | barrier (kJ/mol) | reaction energy (kJ/mol) | kind |
|---|---|---|---|
| CCN1C=CCN=C1.F | 107 ± 3 | 32 ± 3 | loss of hydrogen fluoride |
| C=C/C=N/CC.N=CF | 230 ± 3 | 120 ± 3 | retro-[4+2] cycloaddition |
| CC/N=C/CC/N=C\F | 264 ± 3 | 45 ± 3 |  |
| CCN/C=C\C/N=C/F | 275 ± 3 | 68 ± 3 |  |
| CC/N=C/CC/N=C/F | 286 ± 3 | 43 ± 3 |  |
| C=C.FC1NC=CCN1 | 329 ± 3 | 98 ± 3 | loss of ethylene |
| C=CN(CC)C(F)N=C | 432 ± 9 | 80 ± 3 |  |